Computed reactions and barriers (gas phase, no zero-point energy; relative to the pair in contact; products in contact; ±0.7 kcal/mol)

reactant: CC(=O)NC[C:1](=O)[Cl:2].C[S-:3]
product: CC(=O)NC[C:1](=O)[S:3]C.[Cl-:2]
bonds: broken C1–Cl2; formed C1–S3
barrier: 3 kcal/mol
reaction energy: -31 kcal/mol

reactant: CC(=O)N[CH2:1][C:2](=O)[Cl:3].C[S-:4]
product: CC(=O)N[CH:1]=[C:2]=O.C[SH:4].[Cl-:3]
bonds: broken C1–H5, C2–Cl3; formed H5–S4
barrier: 15 kcal/mol
reaction energy: 1 kcal/mol

reactant: CC(=O)[NH:4][CH2:1][C:2](=O)[Cl:3].C[S-:5]
product: CC(=O)[N:4]=[CH2:1].C[SH:5].[Cl-:3].[O+]#[C-:2]
bonds: broken C1–C2, C2–Cl3, N4–H6; formed H6–S5
barrier: 32 kcal/mol
reaction energy: 12 kcal/mol